Calculated reactions, lowest barriers found (gas phase, no zero-point energy; products apart; from a machine-learned potential, ±0.6 kcal/mol)

# C=COC(C)Br

| product | barrier (kcal/mol) | reaction energy (kcal/mol) | kind |
|---|---|---|---|
| Br.C=COC=C | 41.2 | 23.9 | loss of hydrogen bromide |
| C=CBr.CC=O | 54.2 | 12.4 | loss of acetaldehyde |
| C=COCCBr | 70.0 | 4.2 |  |
| C=CBr.C=CO | 74.3 | 21.7 |  |

# CC1[B-]2(C)[NH2+]CC12C

| product | barrier (kcal/mol) | reaction energy (kcal/mol) | kind |
|---|---|---|---|
| C=C(C)C(C)B(C)N | 20.2 | -46.2 |  |
| CCC1(C)CNB1C | 42.3 | -31.8 |  |
| CC[B-]1(C)[NH2+]C=C1C | 64.8 | -10.2 |  |
| CB1[NH2+][CH-][C@H](C)[C@@H]1C | 73.6 | 36.9 |  |

# C[C@]1(C=O)C(=O)N2O[C@@H]21

| product | barrier (kcal/mol) | reaction energy (kcal/mol) | kind |
|---|---|---|---|
| C/C(C=O)=C\ON=C=O | 28.2 | -15.8 |  |
| Cc1con(C=O)c1=O | 39.6 | -48.6 |  |